Easiest reactions found, calculated (electronic energies, gas phase; reactants and products apart; closed-shell steps only)

reaction, reaction energy, barrier (kcal/mol)
C=C=CCC.COO>>CC/C=C\COOC  -27.3 ± 0.3  46.9 ± 0.3
CC#CC(O)CC(F)(F)F>>CC(O)=C=CCC(F)(F)F  -3.3 ± 0.7  69.9 ± 0.7
CC#CC(O)CC(F)(F)F>>C=C=C=CCC(F)(F)F.O  21.0 ± 0.7  71.9 ± 0.7
CC#CC(O)CC(F)(F)F>>CC#CC(O)C=C(F)F.F  32.3 ± 0.7  74.3 ± 0.7
CC#CC(O)CC(F)(F)F>>C/C=C1/OC1CC(F)(F)F  5.7 ± 0.7  75.1 ± 0.7
CC#CC(O)CC(F)(F)F>>C#CC.O=CCC(F)(F)F  16.8 ± 0.7  83.4 ± 0.7
CC#CC(O)CC(F)(F)F>>CC#CC=O.CC(F)(F)F  11.4 ± 0.7  94.3 ± 0.7